Loss of methane, calculated (gas phase, electronic energies; products apart; closed-shell steps only)

(barrier, reaction energy; kcal/mol)
CC1=CCC[Si]1(C)O>>C.CC1=CCC[Si]1=O  65.0 ± 0.6  35.8 ± 0.6
CC1(CN)CC=CN1>>C.NCC1=NC=CC1  84.9 ± 2.1  10.8 ± 0.6
CC(=O)NC1CCCC1>>C.O=C=NC1CCCC1  85.2 ± 0.6  14.1 ± 0.6
CS[C@@H]1CC[C@@H](NC(C)=O)C1>>C.CS[C@@H]1CC[C@@H](N=C=O)C1  85.4 ± 0.8  15.0 ± 0.8
CC(C)(O)C(C)(BN)C#N>>C.CC(=O)C(C)(BN)C#N  88.0 ± 0.7  8.3 ± 0.7
COC[C@@H]1CC[C@@H](CCO)C1>>C.O=C[C@@H]1CC[C@@H](CCO)C1  89.8 ± 2.0  -2.4 ± 0.4
CC1(N)CC(=C=O)C1>>C.N=C1CC(=C=O)C1  90.8 ± 2.1  17.5 ± 0.6
C[C@@H]1CC[C@H](B(O)O)C1>>C.OB(O)C1CC=CC1  93.0 ± 2.1  18.4 ± 0.6
CC[C@@H]1CC(=C=C(C)O)[C@H]1[SiH3]>>C.CC[C@@H]1CC(=C=C=O)[C@H]1[SiH3]  93.1 ± 0.8  12.1 ± 0.8
CC(C=O)(NCl)OO>>C.O=C/C(=N\Cl)OO  102.9 ± 0.6  19.2 ± 0.6